Isomers by computed energy, kcal/mol (gas phase, electronic energies; best shapes found; from a machine-learned potential, ±0.6 kcal/mol)

| isomer | energy |
|---|---|
| C=C/C(O)=C(/Cl)OBN | 0.0 |
| O=C(Cl)C1(O)BNCC1 | 3.8 |
| C=CC(O)(BN)C(=O)Cl | 13.2 |
| C=C[C@]1(O)BN[C@@]1(O)Cl | 39.4 |